Easiest reactions found, calculated (gas phase, electronic energies; relative to separate molecules; products apart, ions in contact; closed-shell steps only)

reaction, barrier, reaction energy (kcal/mol)
N=CCl.O=CO>>NC(Cl)OC=O  14.1 ± 0.4  -11.6 ± 0.4
C=C(C)C(O)C#N>>CC(C)C(=O)C#N  68.8 ± 0.5  -11.2 ± 0.5
CC(=O)OC=N.P>>CC(=O)OC(N)P  45.0 ± 0.6  -17.0 ± 0.5
CC(=O)OC=N.P>>CC(O)(P)OC=N  56.9 ± 0.5  -2.8 ± 0.5
CN(O)C(C)(C=C=N)CO>>C/C(=C/C#N)CO.CNO  34.7 ± 0.7  -5.3 ± 0.7
CN(O)C(C)(C=C=N)CO>>C[N+](=O)C(C)(/C=C/[NH-])CO  41.0 ± 0.7  19.2 ± 2.1
CN(O)C(C)(C=C=N)CO>>CN(O)C1(C)C=C(N)OC1  47.5 ± 0.7  -21.3 ± 0.7
CN(O)C(C)(C=C=N)CO>>CN1OC(N)=CC1(C)CO  51.0 ± 0.7  -21.7 ± 0.7
CN(O)C(C)(C=C=N)CO>>CN(O)C1(C)COC(=N)C1  57.0 ± 0.8  -30.4 ± 0.7
CN(O)C(C)(C=C=N)CO>>C=NC(C)(C=C=N)CO.O  58.2 ± 0.7  -22.7 ± 0.7
C=CN(C)C(=S)N(N)P>>C=CN(C)C(=S)N([NH3+])[PH-]  38.2 ± 0.6  32.0 ± 0.7
C=CN(C)C(=S)N(N)P>>C=C[NH+](C)C1([S-])PN1N  50.0 ± 0.6  40.1 ± 0.6
C=CN(C)C(=S)N(N)P>>C=CN(C)[C]S.N=NP  67.2 ± 0.6  66.8 ± 0.6
C=CN(C)C(=S)N(N)P>>CN1CCPN(N)C1=S  80.1 ± 0.6  -25.3 ± 0.6
BO.N=CS>>OBNCS  16.9 ± 0.4  -53.3 ± 0.3
BO.N=CS>>BOC(N)S  33.9 ± 0.4  -9.4 ± 0.3
BO.N=CS>>BOC=N.S  56.2 ± 0.4  2.1 ± 0.4
CC(C)(CN)N(O)S>>CC(C)(CN)N=S.O  37.9 ± 0.6  -12.2 ± 2.1
CC(C)(CN)N(O)S>>CC(C)(CN)N=O.S  49.7 ± 2.1  9.5 ± 0.6
CC(C)(CN)N(O)S>>C=[NH2+].CC(C)=NO.[SH-]  64.4 ± 2.1  62.6 ± 2.1
C=[N+](C)[O-].N=CB(O)O>>C=[N+]([O-])CC(N)B(O)O  20.6 ± 0.6  -24.2 ± 0.6
C=[N+](C)[O-].N=CB(O)O>>C[N+](=O)CNC=[B-](O)O  25.6 ± 2.1  9.4 ± 2.1
C=[N+](C)[O-].N=CB(O)O>>CN(O)CC(=N)B(O)O  37.7 ± 0.7  -23.6 ± 0.6
CC(C)C=N.c1ccncc1>>CC(C)[C@H]1N[C@@H]2C=C[C@H]1N=C2  37.5 ± 0.8  9.4 ± 0.8
CC(C)C=N.c1ccncc1>>CC(C)C(=N)C1C=CCC=N1  55.5 ± 0.8  6.4 ± 0.8
CC(C)C=N.c1ccncc1>>CC(C)[CH-][NH2+]c1ccccn1  67.1 ± 2.1  47.1 ± 0.8
CC(C)C=N.c1ccncc1>>CC(C)(C=N)C1C=CCC=N1  68.5 ± 0.8  8.3 ± 0.8
CC(C)C=N.c1ccncc1>>C[C@H](C=N)C[C@H]1C=CCC=N1  71.9 ± 0.8  9.4 ± 0.8
CC(C)C=N.c1ccncc1>>C[C@H](C=N)C[C@@H]1C=CCN=C1  74.7 ± 0.8  11.6 ± 0.8
C=C1CCC(=O)N1SC>>C=C1CCC(O)=N1.C=S  45.6 ± 0.7  29.2 ± 0.6
C=C1CCC(=O)N1SC>>C=S.CC1=NC(=O)CC1  48.8 ± 0.6  20.0 ± 0.6
C=C1CCC(=O)N1SC>>C=C1CCC(=O)N1.C=S  74.6 ± 0.6  17.0 ± 0.6
C=C1CCC(=O)N1SC>>C=C1CC=C(O)N1SC  78.8 ± 0.6  23.1 ± 0.6
C=C1CCC(=O)N1SC>>C=C(CC=C=O)NSC  83.8 ± 0.6  35.4 ± 0.6
C=C1CCC(=O)N1SC>>CS[N+]1=C(C)CC=C1[O-]  85.9 ± 0.7  30.4 ± 0.6
C=C1CCC(=O)N1SC>>CS/N=C(\C)CC=C=O  86.2 ± 0.7  25.8 ± 0.6
C=CN(C)C.CC(C)C=N>>CC(C)=CNCCN(C)C  48.7 ± 0.7  -13.1 ± 0.7
C=CN(C)C.CC(C)C=N>>CC(C=N)CC[CH-][NH+](C)C  78.9 ± 0.7  41.0 ± 0.7
C#N.C=N>>C=NC=N  50.3 ± 0.3  -10.0 ± 0.3
C#N.C=N>>C=N.[C-]#[NH+]  59.9 ± 0.4  15.2 ± 0.3
C#N.C=N>>N=CC=N  93.0 ± 0.4  -12.6 ± 0.3